Calculated relative energies of isomers, kcal/mol (electronic energies, gas phase; best shapes found; ±0.6 kcal/mol)

N#CC1(C(=O)F)CCCC1 < N#C[C@@]12CC[C@@H](C1)[C@]2(O)F < N=C=C1CCC(C(=O)F)C1
0.0, 21.0, 21.2

---

CN(C=S)CN < CS/C=N/CN < C=NC(N)SC
0.0, 8.9, 13.4

---

CN1CC=C(Cl)C(=O)C1 < CN1CC(=O)[C@@]2(Cl)C[C@@H]12 < CN1C=C(O)[C@@]2(Cl)C[C@@H]12 < CC[C@H]1N2CC(=O)[C@@]12Cl < C[NH+]1CC(=O)C2(Cl)[CH-]C12
0.0, 12.7, 21.5, 28.3, 70.9

---

Cc1ccc(OC(C)C)o1 < CC#CCC(=O)OC(C)C < CC1=C=CC(OC(C)C)O1
0.0, 10.8, 67.3